Calculated reactions (gas phase, no zero-point energy; products apart; from a machine-learned potential, ±0.7 kcal/mol)

reactant: C/[CH:4]=C/[CH:3](CO)[O:2]C(N)=[CH2:1]
product: C[CH:4](/C=[CH:3]/CO)[CH2:1]C(N)=[O:2]
bonds: broken O2–C3; formed C1–C4
barrier: 26.3 kcal/mol
reaction energy: -31.2 kcal/mol

reactant: C/C=[CH:4]/[CH:3](CO)[O:2]C(N)=[CH2:1]
product: CC=[C:4]=[CH:3]CO.NC([CH3:1])=[O:2]
bonds: broken O2–C3, C4–H5; formed C1–H5
barrier: 45.3 kcal/mol
reaction energy: +3.0 kcal/mol

reactant: C=C(N)OC(C[OH:3])/[CH:1]=[CH:2]/C
product: C=C(N)O[C@H]1C[O:3][C@H:1]1[CH2:2]C
bonds: broken O3–H4; formed C1–O3, C2–H4
barrier: 72.3 kcal/mol
reaction energy: +7.0 kcal/mol